Calculated barriers (gas phase, electronic energies; relative to separate molecules; closed-shell steps only)

C/C=C1\CC1(C)/C(=C/C=[O:2])[NH2:1]>>C/C=C1\CC1(C)C(/C=C\[OH:2])=[NH:1]
broken N1-H3; formed O2-H3
Ea = 9 ± 1 kcal/mol

* * *

C#CC(N)[CH:3]=[O:4].CC(=[S:1])[CH:2]1NS1>>C#C[C@@H](N)[C@@H:3]([S:1]/C(C)=[C:2]1\NS1)[OH:4]
broken C2-H5; formed S1-C3, H5-O4
Ea = 35 ± 1 kcal/mol

* * *

C/[CH:1]=C/[CH2:2][C:3](C)(O)C=[O:4]>>C[CH:1](C=[CH2:2])[O:4]/C=[C:3](/C)O
broken C2-C3; formed C1-O4
Ea = 44 ± 1 kcal/mol

C/[CH:1]=C/[CH2:2][C:3](O)(C=O)[CH3:4]>>C[CH2:1]C=[CH2:2].O=C[C:3](O)=[CH2:4]
broken C2-C3, C4-H5; formed C1-H5
Ea = 52 ± 1 kcal/mol

C/C=C/CC(C)([OH:1])[CH:2]=[O:3]>>C/C=C/C[C@@]1(C)[O:1][C@@H:2]1[OH:3]
broken O1-H4; formed O1-C2, O3-H4
Ea = 56 ± 1 kcal/mol

CC(O)(C/[CH:2]=C/[CH3:1])[CH:3]=[O:4]>>C[C@@]1(O)C[C@@H:2](C=[CH2:1])[O:4][CH2:3]1
broken C1-H5; formed C2-O4, C3-H5
Ea = 85 ± 1 kcal/mol

* * *

C/C(=[CH:1]\C)[O:2][NH:3][CH2:4]O>>CC([CH2:1]C)=[O:2].O[CH:4]=[NH:3]
broken O2-N3, C4-H5; formed C1-H5
Ea = 25 ± 1 kcal/mol

* * *

C[Si@@H]1C[C@@H:2](N=[S:3])[S:4]C(=[CH2:1])N1>>C[SiH]1C/[CH:2]=N/[S:3][CH2:1]C(=[S:4])N1
broken C2-S4; formed C1-S3
Ea = 1 ± 2 kcal/mol

C=C1N[Si@H](C)C[C@@H:1](N=[S:2])[S:3]1>>C=C1N[SiH](C)C/[CH:1]=N\[S:2][S:3]1
broken C1-S3; formed S2-S3
Ea = 26 ± 2 kcal/mol

C=C1N[Si@H](C)C[C@@H:1](N=[S:2])S1>>C=C1N[SiH](C)C/[C:1](=N/[SH:2])S1
broken C1-H3; formed S2-H3
Ea = 54 ± 2 kcal/mol

C[Si@@H]1C[C@@H](N=S)SC(=[CH2:1])[NH:2]1>>C[Si@@H]1C[C@@H](N=S)SC([CH3:1])=[N:2]1
broken N2-H3; formed C1-H3
Ea = 58 ± 2 kcal/mol

* * *

C[C@H:1]1[CH2:2][C@@:3]1(Cl)CC=N>>C[CH2:1]/[CH:2]=[C:3](/Cl)CC=N
broken C1-C3, C2-H4; formed C1-H4
Ea = 66 ± 2 kcal/mol

C[C@H:1]1C[C@:2]1(CC=N)[Cl:3]>>C[C:1]1=[C:2](CC=N)C1.[ClH:3]
broken C1-H4, C2-Cl3; formed Cl3-H4
Ea = 69 ± 1 kcal/mol

C[C@H]1[CH2:1][C@:2]1(CC=N)[Cl:3]>>CC1[CH:1]=[C:2]1CC=N.[ClH:3]
broken C1-H4, C2-Cl3; formed Cl3-H4
Ea = 69 ± 1 kcal/mol

C[C@H:1]1C[C@@:2]1(Cl)[CH2:3]C=N>>C[CH2:1]C/[C:2](Cl)=[CH:3]/C=N
broken C1-C2, C3-H4; formed C1-H4
Ea = 72 ± 2 kcal/mol

C[C@H]1[CH2:1][C@@:2]1(Cl)[CH2:3]C=[NH:4]>>C(=[CH2:3])[NH2:4].CC1[CH:1]=[C:2]1Cl
broken C1-H5, C2-C3; formed N4-H5
Ea = 72 ± 1 kcal/mol

N=CC[C@@]1(Cl)[C@@H:2]([CH3:1])[CH2:3]1>>N=CCC(Cl)([CH:2]=[CH2:1])[CH3:3]
broken C1-H4, C2-C3; formed C3-H4
Ea = 76 ± 2 kcal/mol

* * *

CCC(=C=S)C1=C[NH:1][O:2]1>>CCC(=C=S)C(C=[NH:1])=[O:2]
broken N1-O2
Ea = 17 ± 1 kcal/mol

CCC(=C=S)C1=[CH:1][NH:2]O1>>CC/C(C#[S+])=C1\O[N-:2][CH2:1]1
broken N2-H3; formed C1-H3
Ea = 47 ± 1 kcal/mol

CCC(=C=S)[C:1]1=[CH:2]NO1>>CCC(=C=S)[CH:1]1ON[C:2]1
broken C2-H3; formed C1-H3
Ea = 63 ± 1 kcal/mol

* * *

CC/C=C/[C:1](OC)([CH3:2])[F:3]>>CC/C=C/[C:1](OC)=[CH2:2].[FH:3]
broken C1-F3, C2-H4; formed F3-H4
Ea = 49 ± 1 kcal/mol

CC/C=[CH:1]/[C:2](C)(OC)[F:3]>>CCC=[C:1]=[C:2](C)OC.[FH:3]
broken C1-H4, C2-F3; formed F3-H4
Ea = 63 ± 1 kcal/mol

CC/C=C/[C:1](F)([CH3:2])[O:3]C>>CC/C=C/[C:1](F)=[CH2:2].C[OH:3]
broken C1-O3, C2-H4; formed O3-H4
Ea = 74 ± 1 kcal/mol

CC/C=[CH:1]/[C:2](C)(F)[O:3]C>>CCC=[C:1]=[C:2](C)F.C[OH:3]
broken C1-H4, C2-O3; formed O3-H4
Ea = 83 ± 1 kcal/mol

C[CH2:1]/C=C/[C:2](C)(F)[O:3]C>>C/[CH:1]=C\C=[C:2](\C)F.C[OH:3]
broken C1-H4, C2-O3; formed O3-H4
Ea = 87 ± 1 kcal/mol

CC/[CH:1]=[CH:2]/C(C)(F)O[CH3:3]>>CC[CH2:1][C@@H:2]1[C@@](C)(F)O[CH2:3]1
broken C3-H4; formed C1-H4, C2-C3
Ea = 102 ± 1 kcal/mol

* * *

Cl[C:1]1=[CH:2]CCO1.O=C1OC([NH2:3])O1>>O=C1OC([NH:3][C@@H:2]2CCO[C@H:1]2Cl)O1
broken N3-H4; formed C1-H4, C2-N3
Ea = 72 ± 1 kcal/mol

* * *

CC(C1CC1)=[NH:2].CC(N)N=[C:1]=N>>C/C(C1CC1)=[NH+:2]\[C:1]([NH-])=N/C(C)N
formed C1-N2
Ea = 23 ± 1 kcal/mol

C[CH:1](N=C=N)[NH2:2].N=[C:4](C1CC1)[CH3:3]>>C[C:1](N=C=N)=[NH:2].N=[CH:4]C1CC1.[CH4:3]
broken C1-H5, N2-H6, C3-C4; formed H5-C4, H6-C3
Ea = 111 ± 2 kcal/mol

* * *

CCO[C:1](SCC)([OH:2])[F:3]>>CCO[C:1](SCC)=[O:2].[FH:3]
broken C1-F3, O2-H4; formed F3-H4
Ea = 25 ± 1 kcal/mol

CCS[C:2](F)([O:1]CC)[OH:3]>>CCS[C:2](F)=[O:3].CC[OH:1]
broken O1-C2, O3-H4; formed O1-H4
Ea = 40 ± 1 kcal/mol

CCO[C:1](F)([OH:2])[S:3]CC>>CCO[C:1](F)=[O:2].CC[SH:3]
broken C1-S3, O2-H4; formed S3-H4
Ea = 42 ± 1 kcal/mol

CCSC(O)(F)[O:3][CH2:2][CH3:1]>>CCSC(O)(F)[OH:3].[CH2:1]=[CH2:2]
broken C1-H4, C2-O3; formed O3-H4
Ea = 66 ± 1 kcal/mol

CCS[C:3](O)([O:2][CH2:1]C)[F:4]>>CCS[C:3](O)=[O:2].C[CH2:1][F:4]
broken C1-O2, C3-F4; formed C1-F4
Ea = 70 ± 1 kcal/mol

CCOC(O)(F)[S:1][CH2:2][CH3:3]>>CCOC(O)(F)[SH:1].[CH2:2]=[CH2:3]
broken S1-C2, C3-H4; formed S1-H4
Ea = 77 ± 1 kcal/mol

* * *

NCC(N)[C:1]#C[O:2][N:3](CF)[OH:4]>>FC[N:3]=[O:4].NCC(N)[CH:1]=C=[O:2]
broken O2-N3, O4-H5; formed C1-H5
Ea = 12 ± 1 kcal/mol

N[CH:3](C#[C:4]ON(O)CF)[CH2:2][NH2:1]>>N[CH:3]=C=[CH:4]ON(O)CF.[NH:1]=[CH2:2]
broken N1-H5, C2-C3; formed C4-H5
Ea = 45 ± 1 kcal/mol